Calculated reactions, lowest barriers found (gas phase, no zero-point energy; products apart; machine-learned potential)

Reactant: C/C(N=C=O)=C1/BC1Cl
Product: CC(=C=CBCl)N=C=O
Reaction energy: -1.76 ± 0.03 eV
Barrier: 0.53 ± 0.03 eV

Reactant: C/C(N=C=O)=C1/BC1Cl
Product: CC1=NC(=O)B/C1=C/Cl
Reaction energy: -0.95 ± 0.03 eV
Barrier: 1.15 ± 0.03 eV

Reactant: C/C(N=C=O)=C1/BC1Cl
Product: CC1=NC(=O)[C@]12B[C@@H]2Cl
Reaction energy: +0.68 ± 0.03 eV
Barrier: 1.17 ± 0.03 eV

Reactant: C/C(N=C=O)=C1/BC1Cl
Product: BC(Cl)=C=C(C)N=C=O
Reaction energy: -0.05 ± 0.03 eV
Barrier: 1.59 ± 0.03 eV

---

Reactant: CNC1OCOC(OCl)=C1C
Product: C=C1C(=O)OCOC1NC.Cl
Reaction energy: -1.87 ± 0.03 eV
Barrier: 0.44 ± 0.09 eV

Reactant: CNC1OCOC(OCl)=C1C
Product: CN[C@H]1OCOC(=O)[C@]1(C)Cl
Reaction energy: -2.52 ± 0.03 eV
Barrier: 0.50 ± 0.10 eV

Reactant: CNC1OCOC(OCl)=C1C
Product: C=N.CC1=COCOC1OCl
Reaction energy: +0.75 ± 0.03 eV
Barrier: 2.60 ± 0.03 eV